Isomers, calculated energies in kcal/mol (electronic energies, gas phase; best shapes found; from a machine-learned potential, ±0.5 kcal/mol)

isomer,energy
OC(=C=CCl)CCl,0.0
OC=C=C(Cl)CCl,0.5
C#CC(O)(Cl)CCl,1.5
C=C1OC1(Cl)CCl,5.8